Isomers, calculated energies in kJ/mol (gas phase, electronic energies; best shapes found; machine-learned potential, ±3 kJ/mol)

CC1(C)CCN=C1S < C=CC(C)(C)C(N)=S < C=CC(C)(C)C(=N)S
0, 23, 69

---

O=N[C@@]1(S)CC(=O)C[C@H](O)C1 < CC(=O)CC(S)(CC=O)N=O < C=C1C[C@](S)(N=O)C[C@@H](O)O1 < CC(=O)CC(S)(/C=C/O)N=O < C=C(O)CC(S)(CC=O)N=O < C=C1C[C@]([S-])([NH+]=O)C[C@@H](O)O1 < C=C(O)CC(S)(/C=C/O)N=O < C=C(C)OC(O)CC(=S)N=O < CC1=[O+][C@H](O)C[C@@]([S-])(N=O)C1
0, 44, 62, 77, 99, 109, 132, 144, 180

---

OCCN=C=S < OC1CNC1=S < C=N/C(S)=C\O < C/N=C(/S)C=O < C=N/C(S)=C/O < OC1CN=C1S < S[C@]12NC[C@H]1O2
0, 46, 63, 68, 86, 103, 188

---

N=C1NP2OCC1CO2 < C=C1COP([O-])[NH+]=C1N < NC1=C2COP(N1)OC2 < NC1NP2OC=C1CO2
0, 53, 153, 251